Easiest calculated reactions found for N=CCO, by partner (gas phase, electronic energies; relative to separate molecules; ±0.5 kcal/mol)

methylenetrimethylphosphorane: CP(C)(C)(C)OCC=N, barrier 2 kcal/mol, ΔE -18 kcal/mol
hydrogen chloride: NC(Cl)CO, barrier 8 kcal/mol, ΔE -18 kcal/mol
hydrazoic acid: [N-]=[N+]=NC(N)CO, barrier 11 kcal/mol, ΔE -17 kcal/mol
cyclopentadiene: OC[C@@H]1N[C@@H]2C=C[C@H]1C2, barrier 21 kcal/mol, ΔE -15 kcal/mol
hydrogen sulfide: NC(S)CO, barrier 23 kcal/mol, ΔE -17 kcal/mol
1,3-butadiene: OCC1CC=CCN1, barrier 23 kcal/mol, ΔE -32 kcal/mol
isoprene: CC1=CCNC(CO)C1, barrier 27 kcal/mol, ΔE -33 kcal/mol
hydroxylamine: NOC(N)CO, barrier 36 kcal/mol, ΔE -18 kcal/mol
ethanol: CCOC(N)CO, barrier 40 kcal/mol, ΔE -16 kcal/mol
hydrogen cyanide: N=CN/C=C/O, barrier 44 kcal/mol, ΔE -11 kcal/mol